[1,3] shift of a group, calculated barrier and reaction energy (gas phase, electronic energies; closed-shell steps only)

(barrier, reaction energy; kcal/mol)
O=C1CP1C1=NS1 | O=C1CP=C2SN12 | 9.9 ± 0.5 | -15.1 ± 0.5
CC(=S)[C@]12S[C@H]1C=C2C | CC(=S)C1=C(C)[C@@H]2S[C@H]12 | 18.2 ± 2.1 | -3.8 ± 0.6
CC=C=C(NF)SC | C/C=C(\F)C(=N)SC | 30.2 ± 0.6 | -71.3 ± 0.6
COC(=C=O)C1(N)CS1 | COC1=C(N)SCC1=O | 36.5 ± 0.6 | -42.2 ± 0.6
C[C@H]1NC[C@@H]1C#CN=O | CC1NCC=C=C1N=O | 39.7 ± 0.6 | -10.0 ± 0.7
CC(=C=S)C(C)S | C/C=C(/C)C(=S)S | 40.0 ± 0.5 | -8.7 ± 0.5
O=C(F)C1=COCC=N1 | O=C=C1N=CCOC1F | 49.3 ± 0.6 | +18.7 ± 0.6
CC(=S)CC1=NC1F | CC(=S)CC1(F)C=N1 | 52.4 ± 0.6 | +1.9 ± 0.6
C/N=C1\CC(=S)CON1 | CN1OCC(=S)CC1=N | 52.9 ± 2.1 | -5.8 ± 0.6
CC[SiH](CC)CC#N | C=C=N[SiH](CC)CC | 54.5 ± 0.6 | +11.3 ± 0.6
CC(=O)C1(F)COC1=O | CC1=C(F)C(=O)OCO1 | 56.8 ± 0.7 | -3.3 ± 0.6
OC1N=CNCO1 | OC1N=COCN1 | 60.8 ± 0.5 | +1.0 ± 0.5
CC(=O)SC(C)(CO)N=O | CC(=S)OC(C)(CO)N=O | 61.2 ± 0.7 | +11.6 ± 0.7
O=CC1(Cl)C=CC1 | ClC1=COC=CC1 | 70.8 ± 2.1 | -15.5 ± 0.5